Calculated reactions, lowest barriers found (electronic energies, gas phase; products apart; from a machine-learned potential, ±0.6 kcal/mol)

**S=COC1(S)CCP1**
→ O=CS.S=C1CCP1: ΔE = 10 kcal/mol, barrier 28 kcal/mol
→ O=CS.SC1=PCC1: ΔE = 7 kcal/mol, barrier 33 kcal/mol
→ O=CS.SC1=CCP1: ΔE = 12 kcal/mol, barrier 39 kcal/mol
→ OC=S.S=C1CCP1: ΔE = 11 kcal/mol, barrier 52 kcal/mol
→ S.S=COC1=PCC1: ΔE = 19 kcal/mol, barrier 58 kcal/mol  (loss of hydrogen sulfide)
→ PCCC(=S)OC=S: ΔE = -2 kcal/mol, barrier 60 kcal/mol
→ CCPC(=S)OC=S: ΔE = -4 kcal/mol, barrier 74 kcal/mol